Calculated reaction energies (electronic energies, gas phase; reactants and products apart; closed-shell steps only)

# C=CC(=C)OC.C=CC1CCC1
* COC1=CCCC(C2CCC2)C1, reaction energy -44.7 ± 0.5 kcal/mol

* * *

# CC1[BH-](Cl)C=[O+]C1(C)O
* C[C@H]1B(Cl)CO[C@]1(C)O, reaction energy -23.3 ± 0.6 kcal/mol
* C=C(O)C(C)[BH-](Cl)C=[OH+], reaction energy 10.8 ± 0.6 kcal/mol
* CC1=[O+]C(O)[BH-](Cl)C1C, reaction energy -6.7 ± 0.6 kcal/mol
* CC1=C(C)OC(Cl)B1.O, reaction energy 16.8 ± 0.6 kcal/mol

* * *

# C=Cc1ccc(C(F)(F)F)cc1.F
* CC(F)c1ccc(C(F)(F)F)cc1, reaction energy -13.3 ± 0.9 kcal/mol
* FCCc1ccc(C(F)(F)F)cc1, reaction energy -10.8 ± 0.9 kcal/mol
* C/C=C1/C=CC(C(F)(F)F)=CC1F, reaction energy 17.1 ± 0.9 kcal/mol
* C=CC1(F)C=CC(C(F)(F)F)=CC1, reaction energy 22.0 ± 0.9 kcal/mol
* C=CC1=C[C@H](F)[C@@H](C(F)(F)F)C=C1, reaction energy 20.0 ± 0.9 kcal/mol
* FC/C=C1/C=CC(C(F)(F)F)=CC1, reaction energy 19.9 ± 0.9 kcal/mol
* C=CC1=CC=C(C(F)(F)F)C(F)C1, reaction energy 17.3 ± 0.9 kcal/mol
* C=CC1=CC=C(C(F)(F)F)CC1F, reaction energy 17.0 ± 0.9 kcal/mol
* C=C[C@H]1C=CC(C(F)(F)F)=C[C@@H]1F, reaction energy 24.8 ± 0.9 kcal/mol

* * *

# C/C(=C\Br)N[SiH2]CCN
* C/C(CBr)=N\[SiH2]CCN, reaction energy 1.9 ± 0.6 kcal/mol
* C/C(=[C-]\Br)[NH2+][SiH2]CCN, reaction energy 66.6 ± 0.6 kcal/mol
* C=N.C[SiH2]N/C(C)=C/Br, reaction energy 21.0 ± 0.6 kcal/mol

* * *

# COPC#COC#CO
* COP=C=C=[O+]/[C-]=C/O, reaction energy 15.0 ± 2.1 kcal/mol
* COP/C=C1\OC1=C=O, reaction energy -30.7 ± 0.6 kcal/mol

* * *

# CC1(C[SiH3])CCCO1
* C=C(C)CCCO[SiH3], reaction energy -9.7 ± 0.6 kcal/mol
* C=C(C[SiH3])CCCO, reaction energy 13.4 ± 0.6 kcal/mol
* C/C(=C/CCO)C[SiH3], reaction energy 11.2 ± 0.6 kcal/mol
* C[C@]12CC[C@H](O1)[SiH2]C2.[H][H], reaction energy 17.5 ± 0.6 kcal/mol
* C=CCC(C)(O)C[SiH3], reaction energy 9.0 ± 0.6 kcal/mol
* CC(C[SiH3])CCC=O, reaction energy 3.3 ± 0.6 kcal/mol
* CC1=CCCO1.C[SiH3], reaction energy 18.2 ± 0.6 kcal/mol